Calculated reaction energies (gas phase, electronic energies; reactants and products apart; closed-shell steps only; from a machine-learned potential)

{
  "reactant": "O=C=C1CC12CC2",
  "reactions_kcal_mol": [
    {
      "product": "C=C1C(=O)C12CC2",
      "reaction_energy": 8.4,
      "error": 0.3,
      "type": "[1,3] shift of a group"
    },
    {
      "product": "O=C=CC=C1CC1",
      "reaction_energy": -16.3,
      "error": 0.3
    },
    {
      "product": "OC#CCC1=CC1",
      "reaction_energy": 32.2,
      "error": 0.3
    },
    {
      "product": "O=C1CCC2=C1C2",
      "reaction_energy": 2.0,
      "error": 0.3,
      "type": "[1,3] shift of a group"
    },
    {
      "product": "O=C=CCC1=CC1",
      "reaction_energy": 1.9,
      "error": 0.3
    }
  ]
}
{
  "reactant": "NC1([SiH3])CSC(Br)=C1F",
  "reactions_kcal_mol": [
    {
      "product": "NC1=C(F)[C-](Br)[S+]([SiH3])C1",
      "reaction_energy": 37.1,
      "error": 0.6
    },
    {
      "product": "N/C(C[SiH3])=C(\\F)C(=S)Br",
      "reaction_energy": -5.4,
      "error": 0.6
    },
    {
      "product": "NC/C([SiH3])=C(/F)C(=S)Br",
      "reaction_energy": 10.0,
      "error": 0.6
    },
    {
      "product": "Fc1c([SiH3])csc1Br.N",
      "reaction_energy": -8.2,
      "error": 0.6,
      "type": "loss of ammonia"
    },
    {
      "product": "F[C@@]12N[C@]1([SiH3])CS[C@H]2Br",
      "reaction_energy": 3.9,
      "error": 0.6
    },
    {
      "product": "CS/C(Br)=C(/F)C(=N)[SiH3]",
      "reaction_energy": 13.4,
      "error": 0.6
    }
  ]
}
{
  "reactant": "CCO/C=C(/C=C=O)NS",
  "reactions_kcal_mol": [
    {
      "product": "CCO/C=C1/CC(=O)SN1",
      "reaction_energy": -24.6,
      "error": 0.7
    },
    {
      "product": "CCOC/C(C=C=O)=[NH+]/[S-]",
      "reaction_energy": -5.6,
      "error": 0.7,
      "type": "[1,4] hydrogen shift"
    },
    {
      "product": "CCO/C=C1/CC(=O)N1S",
      "reaction_energy": -9.6,
      "error": 0.7
    }
  ]
}
{
  "reactant": "Nc1ccc[nH]1.O=CC/C=C/O",
  "reactions_kcal_mol": [
    {
      "product": "O/C=C/CC(O)Nc1ccc[nH]1",
      "reaction_energy": -15.6,
      "error": 0.8,
      "type": "addition"
    },
    {
      "product": "NC1=NC=C[C@@H]1[C@H](CO)CC=O",
      "reaction_energy": -17.1,
      "error": 0.8,
      "type": "addition"
    }
  ]
}
{
  "reactant": "O=C1CC(=O)C(=O)C1",
  "reactions_kcal_mol": [
    {
      "product": "O=C1C=C(O)CC1=O",
      "reaction_energy": -2.0,
      "error": 0.3,
      "type": "[1,3] hydrogen shift"
    },
    {
      "product": "O=C1C=C(O)C(=O)C1",
      "reaction_energy": -11.2,
      "error": 0.3,
      "type": "[1,3] hydrogen shift"
    },
    {
      "product": "O=C=CC(=O)CC=O",
      "reaction_energy": 11.0,
      "error": 0.3
    }
  ]
}
{
  "reactant": "CCC(C)(C)C1=C(O)C1C",
  "reactions_kcal_mol": [
    {
      "product": "CCC(=C=O)C(C)(C)CC",
      "reaction_energy": -36.0,
      "error": 0.4
    },
    {
      "product": "C=C.CC(C)=C1[C@@H](C)[C@H]1O",
      "reaction_energy": 15.4,
      "error": 0.4,
      "type": "loss of ethylene"
    },
    {
      "product": "CCC(C)(C)[C@@H]1C(=O)[C@H]1C",
      "reaction_energy": -19.5,
      "error": 0.4
    },
    {
      "product": "CC=C=C(O)C(C)(C)CC",
      "reaction_energy": -18.1,
      "error": 0.4
    },
    {
      "product": "CC.CC(C)=C1C(=O)C1C",
      "reaction_energy": 7.2,
      "error": 0.4,
      "type": "loss of ethane"
    },
    {
      "product": "C=C(C)CC.CC1C=C1O",
      "reaction_energy": 27.4,
      "error": 0.4
    }
  ]
}